Lowest calculated barriers found (gas phase, electronic energies; products apart, ions in contact; ±0.6 kcal/mol)

CC(=O)NC(Br)CCN

| product | reaction energy (kcal/mol) | barrier (kcal/mol) |
|---|---|---|
| CC(=O)/[NH+]=C/CCN.[Br-] | 16 | 26 |
| C/C(O)=N\C(Br)CCN | 12 | 44 |
| C=CC(Br)NC(C)=O.N | 16 | 69 |
| C.NCCC(Br)N=C=O | 17 | 86 |